Computed barriers and reaction energies (gas phase, electronic energies; from a machine-learned potential, ±0.6 kcal/mol)

C#[C:1][CH:2]1N=C(O)NC[BH:3]1>>C#[C:1][BH-:3]1CNC(O)=[N+]=[CH:2]1
broken C1-C2; formed C1-B3
Ea = 13.0 kcal/mol, ΔE -3.2 kcal/mol

C#CC1BCNC([OH:1])=[N:2]1>>C#CC1BCNC(=[O:1])[NH:2]1
broken O1-H3; formed N2-H3
Ea = 30.8 kcal/mol, ΔE -13.5 kcal/mol

OC1=NC([C:2]#[CH:1])BC[NH:3]1>>OC1=NC2BC[N:3]1[C:2]2=[CH2:1]
broken N3-H4; formed C1-H4, C2-N3
Ea = 72.6 kcal/mol, ΔE -1.8 kcal/mol